Loss of acetic acid: 4 computed examples (electronic energies, gas phase; products apart; closed-shell steps only; machine-learned potential, ±0.6 kcal/mol)

reaction energy, barrier in kcal/mol
CC(=O)OC(C)(S)CBr → CC(=O)O.CC(=S)CBr: 13.2, 24.9
CC(=O)OC(C)(S)CBr → C/C(S)=C\Br.CC(=O)O: 16.5, 48.5
CC(=O)OC(C)(S)CBr → C=C(S)CBr.CC(=O)O: 16.4, 48.7
C=C(O)OC(=C)OC → C#COC.CC(=O)O: 14.3, 55.2